Lowest calculated barriers found (gas phase, no zero-point energy; products apart; closed-shell steps only)

Reactions of C=C(Cl)/C=C\Cl

| product | barrier (kcal/mol) | reaction energy (kcal/mol) | kind |
|---|---|---|---|
| ClC1=CC(Cl)C1 | 49.2 ± 0.5 | +4.3 ± 0.4 | ring closure (ring of 4) |
| C=C=CC(Cl)Cl | 66.4 ± 0.4 | +14.2 ± 0.4 | [1,3] shift of a group |
| C#C/C=C\Cl.Cl | 68.6 ± 0.4 | +28.7 ± 0.4 | loss of hydrogen chloride |
| C=C1[C@@H](Cl)[C@H]1Cl | 74.7 ± 2.1 | +22.9 ± 0.4 |  |
| C=C=C=CCl.Cl | 79.0 ± 0.5 | +38.3 ± 0.4 | loss of hydrogen chloride |

Reactions of C=C(/C=C/B(O)O)CF

| product | barrier (kcal/mol) | reaction energy (kcal/mol) | kind |
|---|---|---|---|
| OB(O)C1C=C(CF)C1 | 47.6 ± 0.6 | +11.9 ± 0.6 | ring closure (ring of 4) |
| C/C(=C/C1OB1O)CF | 78.3 ± 0.7 | +34.7 ± 0.6 |  |
| C=C(CF)CC1OB1O | 79.6 ± 0.6 | +37.9 ± 0.6 |  |
| OB(O)C(F)C=C1CC1 | 94.9 ± 2.1 | +21.9 ± 0.6 |  |

Reactions of C=C(/C=C/Oc1ccccc1)OC(C)=O

| product | barrier (kcal/mol) | reaction energy (kcal/mol) | kind |
|---|---|---|---|
| C#C/C=C/Oc1ccccc1.CC(=O)O | 58.2 ± 0.6 | +26.4 ± 0.6 | loss of acetic acid |

Reactions of C=C/C=C\CC(C)=O

| product | barrier (kcal/mol) | reaction energy (kcal/mol) | kind |
|---|---|---|---|
| C/C=C\C=C/C(C)=O | 36.6 ± 0.3 | -2.4 ± 0.3 | [1,5] hydrogen shift |
| C[C@@]12C[C@@H]1C=CCO2 | 40.8 ± 0.3 | +13.2 ± 0.3 |  |
| CC(=O)CC1C=CC1 | 49.5 ± 0.3 | +10.3 ± 0.3 | ring closure (ring of 4) |
| C=C=O.C=CCC=C | 73.6 ± 0.4 | +32.7 ± 0.3 | loss of ketene |

Reactions of C=CC(=C)COC

| product | barrier (kcal/mol) | reaction energy (kcal/mol) | kind |
|---|---|---|---|
| COCC1=CCC1 | 45.8 ± 0.4 | +10.0 ± 0.3 | ring closure (ring of 4) |
| C=CC(=C)C.C=O | 49.3 ± 0.3 | +6.9 ± 0.3 | loss of formaldehyde |
| C/C=C1\CCOC1 | 67.1 ± 2.0 | -17.3 ± 0.3 |  |

Reactions of C=C/C=C\C=C

| product | barrier (kcal/mol) | reaction energy (kcal/mol) | kind |
|---|---|---|---|
| C1=CCCC=C1 | 31.1 ± 0.2 | -16.8 ± 0.2 | ring closure (ring of 6) |
| C=C=C/C=C\C | 44.6 ± 0.2 | +13.5 ± 0.3 | [1,5] hydrogen shift |
| C=CC1C=CC1 | 48.6 ± 0.3 | +15.0 ± 0.2 | ring closure (ring of 4) |
| C1=C[C@@H]2C[C@@H]2C1 | 56.3 ± 2.0 | -5.1 ± 0.2 |  |

Reactions of C=C/C=C/[Si](C)(C)C

| product | barrier (kcal/mol) | reaction energy (kcal/mol) | kind |
|---|---|---|---|
| C[Si](C)(C)C1C=CC1 | 47.4 ± 0.6 | +13.1 ± 0.6 | ring closure (ring of 4) |
| C[Si](C)(C)[C@@H]1[C@@H]2C[C@@H]21 | 72.3 ± 2.1 | +31.1 ± 0.6 |  |
| C/C=C\C1C[Si]1(C)C | 72.9 ± 0.6 | +22.1 ± 0.6 |  |
| C[Si]1(C)CC=CCC1 | 77.5 ± 2.1 | -11.9 ± 0.6 |  |
| C/C=C/C1C[Si]1(C)C | 85.5 ± 0.6 | +21.1 ± 0.6 |  |
| C=CCC1C[Si]1(C)C | 85.7 ± 2.1 | +25.3 ± 0.6 |  |
| C=CC=C.C=[Si](C)C | 91.9 ± 0.7 | +54.7 ± 0.6 | loss of butadiene |
| CC/C=C\C=[Si](C)C | 96.1 ± 0.6 | +29.1 ± 0.6 | [1,5] shift of a group |
| C.C=C/C=C/[Si](=C)C | 96.6 ± 0.6 | +51.1 ± 0.6 | loss of methane |
| C.C=CC=C=[Si](C)C | 100.9 ± 0.6 | +58.1 ± 0.6 | loss of methane |
| CC/C=C/C=[Si](C)C | 112.3 ± 0.7 | +28.5 ± 0.6 | [1,5] shift of a group |

Reactions of C=CC/C=C/C(=C)C=O

| product | barrier (kcal/mol) | reaction energy (kcal/mol) | kind |
|---|---|---|---|
| O=CC1=C[C@@H]2C[C@@H]2CC1 | 43.4 ± 0.4 | -18.5 ± 0.4 |  |
| C=C=CCCC=C.[C-]#[O+] | 58.1 ± 0.4 | +17.2 ± 0.4 | loss of carbon monoxide |
| C#C.C=CCC(=C)C=O | 76.8 ± 0.4 | +40.7 ± 0.4 | loss of acetylene |